Easiest reactions found, calculated (gas phase, electronic energies; reactants and products apart; closed-shell steps only; machine-learned potential)

C=NC(N=N)/N=C/O
- C/N=C\N=C\O.N#N: barrier 0.38 ± 0.03 eV; reaction energy -2.57 ± 0.03 eV
- C=NC(N=N)NC=O: barrier 1.53 ± 0.03 eV; reaction energy -0.52 ± 0.02 eV
- C#N.N/N=C/N=C/O: barrier 1.55 ± 0.03 eV; reaction energy -0.24 ± 0.02 eV
- C#N.N=N/C=N/CO: barrier 2.11 ± 0.02 eV; reaction energy 0.58 ± 0.02 eV

---

CC/N=C1\C(=S)CC1C
- C/C=N/C1=C(S)CC1C: barrier 1.22 ± 0.03 eV; reaction energy -0.05 ± 0.03 eV
- C/C=N\C1=C(S)CC1C: barrier 1.24 ± 0.03 eV; reaction energy 0.10 ± 0.03 eV
- CC/N=C1\S[C@]12C[C@H]2C: barrier 1.70 ± 0.03 eV; reaction energy 0.64 ± 0.03 eV
- C=CC.CCN=C=C=S: barrier 2.51 ± 0.03 eV; reaction energy 2.02 ± 0.09 eV
- CCNC1=C(C)CC1=S: barrier 3.58 ± 0.03 eV; reaction energy -0.14 ± 0.03 eV

---

NO[C@]1([C@H](Br)C(N)=O)NO1
- NO/C(=[NH+]/[O-])C(Br)C(N)=O: barrier 1.79 ± 0.03 eV; reaction energy -0.09 ± 0.03 eV
- NC(=O)C(Br)/C(N[O-])=[NH+]\O: barrier 4.37 ± 0.03 eV; reaction energy -0.39 ± 0.03 eV

---

N#CB1CO1
- N#CCB=O: barrier 2.30 ± 0.09 eV; reaction energy -1.59 ± 0.02 eV
- N#C[BH-]1C=[O+]1: barrier 2.81 ± 0.02 eV; reaction energy 0.94 ± 0.02 eV
- N#C/C=B/O: barrier 2.97 ± 0.02 eV; reaction energy -0.11 ± 0.02 eV

---

FOC=C1CC1.OC1=C(F)OO1
- F.O=CC1(C2(F)OOC2=O)CC1: barrier 0.00 ± 0.10 eV; reaction energy -6.82 ± 0.04 eV

---

CCNC#CC(C)C=O
- CCN=C=C1[C@H](C)[C@H]1O: barrier 2.01 ± 0.03 eV; reaction energy 0.59 ± 0.03 eV
- C=C.CC(C=O)C=C=N: barrier 2.13 ± 0.03 eV; reaction energy 0.44 ± 0.03 eV
- CCNc1cc(C)co1: barrier 2.33 ± 0.03 eV; reaction energy -1.64 ± 0.03 eV
- CCNC#C/C(C)=C/O: barrier 3.00 ± 0.03 eV; reaction energy 0.17 ± 0.03 eV